Lowest calculated barriers found (gas phase, no zero-point energy; products apart)

# C=C(CO/C=C\CO)c1ccc(C#N)cc1
→ C=C(CC(C=O)CO)c1ccc(C#N)cc1: energy change -19.4 ± 1.1 kcal/mol, Ea = 30.7 ± 1.1 kcal/mol

* * *

# C=C(F)CO/C=C/OC(C)=O
→ C=C(F)CC(C=O)OC(C)=O: energy change -21.6 ± 0.8 kcal/mol, Ea = 31.1 ± 0.8 kcal/mol
→ C=C(C)F.CC(=O)OC=C=O: energy change +7.9 ± 0.8 kcal/mol, Ea = 54.4 ± 0.8 kcal/mol
→ C=C(F)COCC=O.C=C=O: energy change +30.6 ± 0.8 kcal/mol, Ea = 71.4 ± 0.8 kcal/mol
→ C=C(F)CO/C=C/O.C=C=O: energy change +39.4 ± 0.8 kcal/mol, Ea = 76.2 ± 0.8 kcal/mol

* * *

# C=CC(=C)CO/C=C/SC
→ C=C[C@]12CO[C@H](C1)[C@H]2SC: energy change -3.0 ± 0.7 kcal/mol, Ea = 40.4 ± 0.7 kcal/mol
→ C=CC1=COCC(SC)C1: energy change -24.8 ± 0.7 kcal/mol, Ea = 69.5 ± 0.7 kcal/mol

* * *

# C=C(CO/C=C/Br)C1CC1
→ C=C(CC(Br)C=O)C1CC1: energy change -20.0 ± 0.7 kcal/mol, Ea = 29.2 ± 0.7 kcal/mol
→ C=CCC(=C)CO/C=C/Br: energy change -4.0 ± 0.7 kcal/mol, Ea = 66.3 ± 2.1 kcal/mol
→ BrC1COC=C(C2CC2)C1: energy change -27.1 ± 0.7 kcal/mol, Ea = 68.0 ± 0.7 kcal/mol